Calculated start, saddle point and product (electronic energies, gas phase; ±0.03 eV)

BC(=N)C(C)(F)CNO → BC(=N)C(C)(F)C=N.O (loss of water)

Reactant (Å):
B 1.14 1.71 1.21
C 1.12 0.81 -0.07
N 1.78 1.26 -1.09
C 0.36 -0.50 -0.11
C 0.96 -1.49 0.87
F 0.50 -1.05 -1.39
C -1.13 -0.30 0.15
N -1.73 0.59 -0.82
O -2.19 -0.18 -1.93
H 1.90 2.61 1.25
H 0.41 1.49 2.13
H 1.66 0.62 -1.88
H 2.00 -1.67 0.63
H 0.90 -1.11 1.89
H 0.42 -2.43 0.82
H -1.62 -1.28 0.16
H -1.24 0.15 1.14
H -2.59 0.96 -0.44
H -1.55 0.01 -2.62

Transition state (Å), 2.60 eV above it:
B 1.25 1.79 1.23
C 1.23 0.91 -0.07
N 1.86 1.36 -1.09
C 0.45 -0.40 -0.09
C 0.98 -1.37 0.94
F 0.62 -0.98 -1.36
C -1.03 -0.16 0.10
N -1.62 0.68 -0.82
O -2.53 -0.73 -1.62
H 1.99 2.71 1.27
H 0.52 1.55 2.14
H 1.73 0.73 -1.89
H 2.03 -1.59 0.73
H 0.90 -0.95 1.94
H 0.41 -2.30 0.90
H -1.74 -1.06 -0.62
H -1.40 -0.16 1.12
H -2.51 1.04 -0.47
H -2.01 -0.85 -2.43

Product (Å), at -1.25 eV:
B 1.56 1.85 1.47
C 1.31 1.12 0.11
N 1.91 1.59 -0.92
C 0.35 -0.07 0.02
C 0.80 -1.20 0.93
F 0.36 -0.54 -1.28
C -1.05 0.36 0.36
N -2.01 0.18 -0.44
O -2.23 -2.01 -2.44
H 2.49 2.58 1.55
H 0.82 1.70 2.40
H 1.63 1.08 -1.76
H 1.81 -1.51 0.66
H 0.80 -0.87 1.97
H 0.12 -2.04 0.82
H -2.08 -1.23 -1.89
H -1.16 0.83 1.34
H -2.89 0.52 -0.05
H -1.41 -2.13 -2.92

Changing bonds at start, saddle and product (Å; atoms numbered as listed): C7–H16 1.09, 1.35, 2.94; N8–O9 1.43, 1.86, 2.96; O9–H16 2.43, 1.32, 0.97


CCC(CO)Cc1cccs1 → CC[C@H]1CO[C@@]2(CC=CS2)C1

Reactant (Å):
C 0.21 0.82 -0.16
C 0.61 -0.58 -0.64
C 0.89 -1.54 0.52
O -0.27 -2.08 1.12
C -0.97 0.86 0.76
C -0.99 1.03 2.12
C -2.30 0.97 2.67
C -3.26 0.75 1.72
S -2.57 0.62 0.16
C 1.85 -0.50 -1.54
C 1.66 0.32 -2.81
H 1.06 1.25 0.38
H 0.02 1.46 -1.02
H -0.21 -1.01 -1.22
H 1.45 -2.40 0.15
H 1.52 -1.03 1.26
H -0.76 -1.36 1.53
H -0.10 1.20 2.69
H -2.52 1.08 3.72
H -4.32 0.67 1.86
H 2.14 -1.52 -1.81
H 2.69 -0.10 -0.96
H 0.79 -0.03 -3.36
H 1.52 1.38 -2.60
H 2.53 0.23 -3.46

Transition state (Å), 2.76 eV above it:
C 0.08 0.71 -0.25
C 0.65 -0.60 -0.81
C 0.73 -1.52 0.41
O -0.52 -1.47 1.02
C -1.04 0.45 0.71
C -0.96 0.64 2.16
C -2.30 0.72 2.72
C -3.29 0.58 1.82
S -2.68 0.45 0.19
C 1.98 -0.42 -1.52
C 1.89 0.45 -2.77
H 0.88 1.24 0.29
H -0.27 1.37 -1.04
H -0.09 -1.02 -1.50
H 0.98 -2.54 0.10
H 1.53 -1.16 1.07
H -0.58 -0.61 2.07
H -0.15 1.25 2.55
H -2.48 0.83 3.78
H -4.35 0.53 2.00
H 2.35 -1.41 -1.80
H 2.71 0.00 -0.83
H 1.15 0.05 -3.47
H 1.60 1.47 -2.53
H 2.85 0.49 -3.29

Product (Å), at 0.31 eV:
C 0.28 0.69 -0.06
C 0.61 -0.55 -0.89
C 0.46 -1.68 0.15
O -0.21 -1.12 1.29
C -0.73 0.14 0.94
C -0.99 0.92 2.22
C -2.40 0.64 2.65
C -3.19 0.17 1.68
S -2.40 -0.05 0.13
C 1.96 -0.53 -1.57
C 2.05 0.54 -2.65
H 1.16 1.02 0.50
H -0.11 1.52 -0.64
H -0.17 -0.67 -1.65
H -0.11 -2.52 -0.24
H 1.43 -2.04 0.49
H -0.25 0.63 2.95
H -0.87 1.99 2.01
H -2.75 0.84 3.65
H -4.24 -0.06 1.76
H 2.15 -1.51 -2.02
H 2.74 -0.37 -0.82
H 1.28 0.40 -3.40
H 1.93 1.54 -2.23
H 3.02 0.51 -3.16

Bond lengths, start to saddle to product (Å; atoms in order): O4–H17 0.96, 1.36, 2.42; O4–C5 3.04, 2.01, 1.41; C6–H17 2.47, 1.31, 1.09


CC#CCC(CO)[N+](=O)[O-] → C=O.CC#CC/C=[N+](\[O-])O (loss of formaldehyde)

Reactant (Å):
C 1.05 0.37 0.63
C -0.28 -0.17 1.14
C -0.66 -1.51 0.50
O -2.01 -1.85 0.68
C 0.92 0.79 -0.76
C 0.76 1.13 -1.91
C 0.59 1.55 -3.30
N -0.22 -0.39 2.63
O 0.85 -0.29 3.21
O -1.28 -0.71 3.17
H 1.36 1.21 1.25
H 1.82 -0.40 0.73
H -1.09 0.54 0.99
H 0.01 -2.28 0.88
H -0.50 -1.41 -0.57
H -2.20 -1.79 1.62
H 1.03 2.53 -3.45
H -0.47 1.61 -3.55
H 1.07 0.85 -3.98

Transition state (Å), 1.87 eV above it:
C 1.04 0.46 0.67
C -0.30 0.05 1.21
C -0.83 -1.69 0.37
O -1.88 -2.10 0.95
C 0.95 0.83 -0.74
C 0.84 1.13 -1.90
C 0.74 1.51 -3.31
N -0.33 -0.42 2.48
O 0.65 -0.72 3.13
O -1.55 -0.74 2.93
H 1.43 1.29 1.26
H 1.74 -0.37 0.81
H -1.19 0.59 0.93
H 0.13 -2.18 0.59
H -0.90 -1.23 -0.62
H -1.89 -1.43 2.18
H 1.20 2.47 -3.48
H -0.31 1.57 -3.61
H 1.23 0.77 -3.94

Product (Å), at 1.11 eV:
C 1.06 1.26 0.91
C -0.30 0.78 1.28
C -1.12 -4.15 0.84
O -2.08 -3.56 1.27
C 1.11 1.76 -0.46
C 1.11 2.17 -1.60
C 1.11 2.65 -2.98
N -0.57 -0.48 1.24
O 0.20 -1.43 0.93
O -1.86 -0.82 1.58
H 1.36 2.06 1.60
H 1.76 0.44 1.03
H -1.12 1.43 1.55
H -0.20 -3.60 0.59
H -1.14 -5.24 0.69
H -1.88 -1.80 1.46
H 1.57 3.63 -3.05
H 0.09 2.72 -3.36
H 1.67 1.96 -3.62

Changing bonds at start, saddle and product (Å; atoms numbered as listed): C2–C3 1.53, 2.01, 5.02; O4–H16 0.96, 1.41, 1.79; O10–H16 2.11, 1.06, 0.98